Computed activation energies (electronic energies, gas phase; relative to separate molecules; closed-shell steps only)

**CN/C=N/C1=CC1**

| product | barrier (kJ/mol) | kind |
|---|---|---|
| C=C[C]/N=C\NC | 146 ± 2 | ring opening |
| C/N=C/NC1=CC1 | 196 ± 2 | [1,3] hydrogen shift |

**C=C(S)COC**

| product | barrier (kJ/mol) | kind |
|---|---|---|
| C=C(C)S.C=O | 213 ± 2 | loss of formaldehyde |
| COCC(C)=S | 237 ± 2 | [1,3] hydrogen shift |
| C=C=COC.S | 383 ± 2 | loss of hydrogen sulfide |
| C=C=C.COS | 399 ± 2 |  |

**C[C@H]1O[C@H](O)S1.NOCC(=O)O**

| product | barrier (kJ/mol) | kind |
|---|---|---|
| C[C@H]1O[C@H](OC(=O)CON)S1.O | 208 ± 4 |  |

**FC#COC1CCC1**

| product | barrier (kJ/mol) | kind |
|---|---|---|
| C1=CCC1.O=C=CF | 146 ± 2 |  |
| F/C=[C-]/[O+]=C1CCC1 | 214 ± 2 | [1,4] hydrogen shift |
| F/C=C/OC1C=CC1 | 220 ± 9 |  |
| FC1=C2OC2CCC1 | 250 ± 2 |  |